Lowest calculated barriers found (electronic energies, gas phase; relative to separate molecules; products apart, ions in contact; closed-shell steps only; from a machine-learned potential)

reaction, barrier, reaction energy (kJ/mol)
C=C(S[SiH2]O)C(C)Br -> C/C(=[S+]\[SiH2][O-])C(C)Br | 175 ± 2 | +158 ± 2
C=C(S[SiH2]O)C(C)Br -> C/C=C(\C)S[SiH](O)Br | 176 ± 2 | -157 ± 2
C=C(S[SiH2]O)C(C)Br -> Br.C=CC(=C)S[SiH2]O | 191 ± 2 | +83 ± 2
C=C(S[SiH2]O)C(C)Br -> C/C=C(\CBr)S[SiH2]O | 196 ± 9 | -3 ± 2
C=C(S[SiH2]O)C(C)Br -> C[C@H](Br)[C@@H]1CO[SiH2]S1 | 307 ± 2 | -17 ± 2
CCPF.NNC=C1CC1 -> CC[PH](=[NH2+])F.[NH-]C=C1CC1 | 116 ± 9 | +105 ± 9
CCPF.NNC=C1CC1 -> CCP(F)C1(CNN)CC1 | 148 ± 3 | -159 ± 3
COC(=O)/C(C)=[NH+]/C(C)(C)C -> COC(OC)=C(C)[NH+]=C(C)C | 332 ± 9 | +117 ± 3
C=C1CNCC1=S -> C1NCC2=C1CS2 | 174 ± 2 | +70 ± 2
C=C1CNCC1=S -> C=C1CN2CC12S | 304 ± 2 | +144 ± 2
C=C1CNCC1=S -> C=NCC(C)=C=S | 348 ± 9 | +77 ± 2
C=C1CNCC1=S -> CC12CN1CC2=S | 385 ± 2 | +107 ± 2
C=NC1(SCSC)O/C1=N\O -> C=NC(=[S+]\CSC)/C([O-])=N/O | 20 ± 3 | -60 ± 3
CCC(=O)/C(C)=N/CN -> C=NC(=C)C(=O)CC.N | 185 ± 3 | +84 ± 3
CCC(=O)/C(C)=N/CN -> C/C=C(O)/C(C)=N/CN | 326 ± 3 | +16 ± 3
O=C=C=C1C=NOC1 -> O=C=C1C/C1=C\N=O | 229 ± 2 | +153 ± 2
O=C=C=C1C=NOC1 -> O=C=Cc1cnoc1 | 263 ± 2 | -124 ± 2
O=C=C=C1C=NOC1 -> OC#Cc1cnoc1 | 289 ± 2 | -5 ± 2
CC(=S)C1=CSC1 -> CC1=C(C=S)CS1 | 96 ± 2 | -3 ± 2
CC(=S)C1=CSC1 -> C=C(C=S)C(C)=S | 129 ± 2 | +21 ± 2
CC(=S)C1=CSC1 -> CC1=C2CSC2S1 | 155 ± 2 | +91 ± 2
CC(=S)C1=CSC1 -> C1SCC1=C1CS1 | 317 ± 2 | +75 ± 2
CC(=S)C1=CSC1 -> CCC(=C=S)C=S | 338 ± 3 | +14 ± 2
CCCC(O)(CC)CNO -> CCCC(O)(C=N)CC.O | 257 ± 3 | -116 ± 3
CCCC(O)(CC)CNO -> CCC.CCC(=O)CNO | 377 ± 3 | +40 ± 3
CCCC(O)(CC)CNO -> CC.CCCC(=O)CNO | 379 ± 3 | +43 ± 3
CCCC(O)(CC)CNO -> C=C.CCC(C)(O)CNO | 414 ± 9 | +103 ± 3
CCCC(O)(CC)CNO -> C/C=C(/O)CNO.CCC | 466 ± 3 | +89 ± 3
N=N/C(N)=N/C(=N)ON -> N=NC(=N)/N=C(\N)ON | 34 ± 3 | +3 ± 3
N=N/C(N)=N/C(=N)ON -> N#N.N=C(N[C]N)ON | 116 ± 3 | -96 ± 3
CC(C)C(=O)F.NN1CC1(O)Br -> CC(C)[C@](O)(F)O[C@@]1(Br)CN1N | 172 ± 4 | -18 ± 4
S=C1CCP1 -> C1CP2SC12 | 152 ± 9 | -79 ± 1
S=C1CCP1 -> C=C.P=C=S | 203 ± 2 | +102 ± 2
S=C1CCP1 -> SC1=PCC1 | 205 ± 2 | -11 ± 2
S=C1CCP1 -> C=C1S[PH]1=C | 213 ± 9 | +116 ± 2
S=C1CCP1 -> SC1=CCP1 | 234 ± 2 | +10 ± 1